Calculated reaction energies (gas phase, no zero-point energy; products apart, ions in contact; closed-shell steps only; from a machine-learned potential)

{
 "reactant": "CC/C=C(\\[O-])CC(C)(C)C",
 "reactions_kj_mol": [
  {
   "product": "C=C(C)C.[CH2-]/C(O)=C/CC",
   "reaction_energy": 210,
   "error": 2
  },
  {
   "product": "[CH2-]/C(=C/CC)OC(C)(C)C",
   "reaction_energy": 185,
   "error": 2,
   "type": "[1,3] shift of a group"
  },
  {
   "product": "CC/C=C(/C[C-](C)C)OC",
   "reaction_energy": 274,
   "error": 9,
   "type": "[1,4] shift of a group"
  },
  {
   "product": "[CH-]=C(CC(C)(C)C)OCC",
   "reaction_energy": 222,
   "error": 2,
   "type": "[1,3] shift of a group"
  },
  {
   "product": "CC/[C-]=C(\\O)CC(C)(C)C",
   "reaction_energy": 173,
   "error": 2
  }
 ]
}
{
 "reactant": "CONPCNO",
 "reactions_kj_mol": [
  {
   "product": "CON[P-]C[NH2+]O",
   "reaction_energy": 130,
   "error": 2,
   "type": "[1,3] hydrogen shift"
  },
  {
   "product": "CO[PH](=N)CNO",
   "reaction_energy": -219,
   "error": 2,
   "type": "[1,2] shift of a group"
  },
  {
   "product": "C=N.CONPO",
   "reaction_energy": -134,
   "error": 2
  },
  {
   "product": "CO.N=PCNO",
   "reaction_energy": -81,
   "error": 2,
   "type": "loss of methanol"
  },
  {
   "product": "CONPC=N.O",
   "reaction_energy": -104,
   "error": 2,
   "type": "loss of water"
  },
  {
   "product": "CONPNCO",
   "reaction_energy": -194,
   "error": 2
  }
 ]
}
{
 "reactant": "C=C([O-])Cc1ccc(C)cc1",
 "reactions_kj_mol": [
  {
   "product": "C=C(O)[CH-]c1ccc(C)cc1",
   "reaction_energy": 65,
   "error": 2,
   "type": "[1,3] hydrogen shift"
  },
  {
   "product": "[CH-]=C(O)Cc1ccc(C)cc1",
   "reaction_energy": 177,
   "error": 2,
   "type": "[1,3] hydrogen shift"
  },
  {
   "product": "C=C(O)Cc1c[c-]c(C)cc1",
   "reaction_energy": 165,
   "error": 2,
   "type": "hydrogen shift"
  }
 ]
}
{
 "reactant": "C/C=C(\\[O-])CS(C)(=O)=O",
 "reactions_kj_mol": [
  {
   "product": "C=S(=O)([O-])C/C(O)=C/C",
   "reaction_energy": 51,
   "error": 3,
   "type": "[1,5] hydrogen shift"
  },
  {
   "product": "C/C=C(\\O)C=S(C)(=O)[O-]",
   "reaction_energy": 37,
   "error": 3,
   "type": "[1,3] hydrogen shift"
  },
  {
   "product": "C/C=C(/CS(=O)[O-])OC",
   "reaction_energy": 34,
   "error": 3,
   "type": "[1,4] shift of a group"
  }
 ]
}
{
 "reactant": "CC[C@@H](C)[C@@](C)(N)CS",
 "reactions_kj_mol": [
  {
   "product": "CC[C@@H](C)[C@@](C)([NH3+])[CH-]S",
   "reaction_energy": 241,
   "error": 3,
   "type": "[1,3] hydrogen shift"
  },
  {
   "product": "CC/C(C)=C(/C)N.CS",
   "reaction_energy": 77,
   "error": 3,
   "type": "loss of methanethiol"
  },
  {
   "product": "C=C(N)CS.CCCC",
   "reaction_energy": 71,
   "error": 3
  }
 ]
}
{
 "reactant": "C=C([O-])C[Si](C)(C)C",
 "reactions_kj_mol": [
  {
   "product": "[CH2-][Si](C)(C)CC(C)=O",
   "reaction_energy": 73,
   "error": 2,
   "type": "[1,5] hydrogen shift"
  },
  {
   "product": "C=C(O)[CH-][Si](C)(C)C",
   "reaction_energy": 84,
   "error": 2,
   "type": "[1,3] hydrogen shift"
  },
  {
   "product": "[CH-]=C(O)C[Si](C)(C)C",
   "reaction_energy": 180,
   "error": 2,
   "type": "[1,3] hydrogen shift"
  }
 ]
}